Computed reactant, transition state and product (gas phase, no zero-point energy; machine-learned potential, ±2 kJ/mol)

CC(C)=NC(C)(N)F → CC(=N)N=C(C)C.F (loss of hydrogen fluoride)

19
reactant, positions in Å
C 1.034 0.854 -2.152
C 0.639 0.469 -0.756
C 1.244 1.339 0.314
N -0.142 -0.531 -0.633
C -0.609 -0.998 0.644
C -1.696 -0.126 1.232
N -1.071 -2.327 0.460
F 0.463 -1.006 1.585
H 0.601 0.165 -2.870
H 0.694 1.868 -2.369
H 2.120 0.854 -2.251
H 1.101 2.385 0.040
H 2.320 1.164 0.338
H 0.852 1.159 1.305
H -2.064 -0.575 2.153
H -2.514 -0.056 0.520
H -1.316 0.868 1.449
H -0.410 -2.850 -0.096
H -1.205 -2.783 1.350

19
transition state, 117 kJ/mol above the reactant
C 1.048 0.853 -2.234
C 0.627 0.408 -0.869
C 1.373 0.952 0.307
N -0.350 -0.409 -0.778
C -0.908 -0.882 0.349
C -2.006 -0.099 0.971
N -0.693 -2.135 0.706
F 0.086 -0.646 2.458
H 0.458 0.366 -3.004
H 0.932 1.935 -2.312
H 2.105 0.636 -2.383
H 1.242 2.036 0.331
H 2.439 0.773 0.161
H 1.037 0.499 1.249
H -2.304 -0.551 1.909
H -2.840 -0.073 0.267
H -1.662 0.914 1.155
H 0.088 -2.578 0.246
H -0.628 -2.123 1.737

19
product, -17 kJ/mol relative to the reactant
C 0.946 0.849 -2.462
C 0.598 0.454 -1.061
C 1.437 1.059 0.029
N -0.374 -0.351 -0.878
C -0.749 -0.761 0.403
C -1.843 0.035 1.037
N -0.273 -1.798 0.976
F -1.142 -2.393 3.349
H 0.281 0.364 -3.168
H 0.872 1.932 -2.576
H 1.978 0.574 -2.685
H 1.353 2.145 -0.010
H 2.487 0.816 -0.137
H 1.151 0.711 1.018
H -2.123 -0.401 1.990
H -2.703 0.060 0.369
H -1.513 1.064 1.181
H 0.444 -2.244 0.410
H -0.787 -2.239 2.475

Bond lengths, start to saddle to product (Å; atoms in order): C5–F8 1.43, 2.34, 3.39; N7–H19 1.01, 1.03, 1.65; F8–H19 2.45, 1.79, 0.96